Substituent effects on [R][SiH2]Cl with phenol, computed (gas phase, electronic energies; reactants and products apart; lowest routes found; machine-learned potential, ±0.8 kcal/mol)

R = acetoxy: CC(=O)O[SiH2]Cl.Oc1ccccc1 → CC(=O)O[SiH](Cl)Oc1ccccc1.[H][H]

| R | barrier (kcal/mol) | reaction energy (kcal/mol) |
|---|---|---|
| dimethylamino | 33.9 | -21.2 |
| difluoromethyl | 34.2 | -20.3 |
| methoxy | 34.5 | -21.6 |
| mercapto | 36.0 | -19.9 |
| cyanomethyl | 36.3 | -21.4 |
| acetoxy | 36.3 | -21.8 |